Calculated barriers (electronic energies, gas phase; relative to separate molecules; ±0.9 kcal/mol)

reaction, barrier (kcal/mol)
F[C@H](Cl)[C@H]1CO1.N=NC1CCC1>>O[C@H](C/N=N/C1CCC1)[C@H](F)Cl  47.9
F[C@H](Cl)[C@H]1CO1.N=NC1CCC1>>OC[C@@H](/N=N/C1CCC1)[C@H](F)Cl  53.1
F[C@H](Cl)[C@H]1CO1.N=NC1CCC1>>FCC1CO1.N#[N+]C1CCC1.[Cl-]  69.5